Partners for C#CCCS: lowest computed barriers found (electronic energies, gas phase; reactants and products apart; from a machine-learned potential, ±0.03 eV)

- formaldehyde oxide → SCCC1=CCOO1 (barrier 0.03 eV, reaction energy -3.43 eV)
- 2-methoxybutadiene → COC1=CCC=C(CCS)C1 (barrier 1.32 eV, reaction energy -2.53 eV)
- boron trifluoride → C#CCCSB(F)F.F (barrier 1.33 eV, reaction energy +0.79 eV)
- acetic acid → C=C(CCS)OC(C)=O (barrier 1.35 eV, reaction energy -1.13 eV)
- pyrrole → SCCC1=C[C@@H]2C=C[C@H]1N2 (barrier 1.43 eV, reaction energy -0.20 eV)
- hydrogen chloride → C=C(Cl)CCS (barrier 1.70 eV, reaction energy -1.37 eV)